[1,3] hydrogen shift, calculated barrier and reaction energy (electronic energies, gas phase; closed-shell steps only; machine-learned potential)

(barrier, reaction energy; eV)
C=C=C(S)OCC(N)C=S → C=CC(=S)OCC(N)C=S: 1.69 ± 0.03, -1.35 ± 0.03
CC(C)=NC(Cl)/C=N/CS → CC(C)=N/C(Cl)=C/NCS: 2.80 ± 0.03, -0.05 ± 0.03
CC(=O)c1cccc(CCl)c1 → C=C(O)c1cccc(CCl)c1: 2.91 ± 0.03, 0.52 ± 0.03
C/N=N/C(C)(NC)NS → C=NNC(C)(NC)NS: 2.97 ± 0.03, -0.05 ± 0.03
C[Si](C)(C)C(=O)CCC(=O)CN → C[Si](C)(C)C(=O)CC/C(O)=C\N: 2.99 ± 0.04, 0.48 ± 0.04
CP(C)C(=O)CCC(=O)c1cccs1 → CP(C)C(=O)C/C=C(\O)c1cccs1: 3.04 ± 0.04, 0.42 ± 0.04
COC(=O)CCC(=O)C(C)C → COC(=O)C/C=C(\O)C(C)C: 3.14 ± 0.02, 0.41 ± 0.02
NC(=O)CCC(=O)S → NC(=O)C/C=C(/O)S: 3.15 ± 0.03, 0.78 ± 0.02
C=CC(=O)CCC(=O)C=O → C=C/C(O)=C/CC(=O)C=O: 3.24 ± 0.02, 0.29 ± 0.02
O=C(CCO)CCC(=O)C(=O)O → O=C(O)C(=O)CC/C(O)=C/CO: 3.32 ± 0.02, 0.59 ± 0.02
O=CCCC(=O)CF → O=CC/C=C(\O)CF: 3.32 ± 0.02, 0.39 ± 0.02
O=CCCC(=O)S → O=CC/C=C(\O)S: 3.33 ± 0.02, 0.72 ± 0.02
CP(C)C(=O)CCC(=O)CCl → CP(C)C(=O)C/C=C(\O)CCl: 3.47 ± 0.03, 0.33 ± 0.03
CC(=O)C(=O)CCC(=O)S(C)(=O)=O → CC(=O)C(=O)C/C=C(\O)S(C)(=O)=O: 3.48 ± 0.04, 0.30 ± 0.04
COCC(=O)CCC(=O)Br → COCC(=O)C/C=C(/O)Br: 3.52 ± 0.03, 0.94 ± 0.03